[1,6] hydrogen shift, calculated reaction energy (gas phase, electronic energies; closed-shell steps only)

reaction energy in kcal/mol
C=CC(=C)/C=N\NCC | C=C/C(C)=C/[N-]/[NH+]=C/C | 10.8 ± 0.6
C=C(Cl)SC#CC | C=C=[C-]/[S+]=C(\C)Cl | 36.8 ± 0.5
C=C=N/C=C\N | CC#[N+][CH-]C=N | 17.2 ± 0.4
CSC1=C(Cl)NC=C=N1 | CSC1=N[C]CN=C1Cl | 12.0 ± 2.1